Computed reactions and barriers (gas phase, no zero-point energy; relative to separate molecules; products apart, ions in contact; closed-shell steps only; from a machine-learned potential, ±0.7 kcal/mol)

reactant: C[C:1](N/C=C/C#N)=[O:2].C[OH:3]
product: C[C:1](N/C=C/C#N)([OH:2])[O:3]C
bonds: broken O3-H4; formed C1-O3, O2-H4
barrier: 38.0 kcal/mol
reaction energy: -0.9 kcal/mol

reactant: CC(=O)N/[CH:1]=C/C#[N:2].C[OH:3]
product: CC(=O)N[CH:1](C=C=[NH:2])[O:3]C
bonds: broken O3-H4; formed C1-O3, N2-H4
barrier: 53.9 kcal/mol
reaction energy: 10.0 kcal/mol

reactant: CC(=O)N/[CH:1]=[CH:2]/C#N.C[OH:3]
product: CC(=O)N[CH2:1][CH:2](C#N)[O:3]C
bonds: broken O3-H4; formed C1-H4, C2-O3
barrier: 66.3 kcal/mol
reaction energy: -11.4 kcal/mol

reactant: CC(=O)N/[CH:1]=[CH:2]/C#N.O[CH3:3]
product: CC(=O)N[CH:1]([CH2:2]C#N)[CH2:3]O
bonds: broken C3-H4; formed C1-C3, C2-H4
barrier: 82.9 kcal/mol
reaction energy: -24.3 kcal/mol


reactant: C[C:1]1=C(F)C=N[CH2:2]1
product: C[CH:1]1C(F)=CN=[CH:2]1
bonds: broken C2-H3; formed C1-H3
barrier: 32.6 kcal/mol
reaction energy: 6.2 kcal/mol

reactant: CC1=C(F)C=[N:1][CH2:2]1
product: Cc1c(F)c[nH:1][cH:2]1
bonds: broken C2-H3; formed N1-H3
barrier: 35.7 kcal/mol
reaction energy: -10.6 kcal/mol

reactant: CC1=C(F)[CH:1]=[N:2]C1
product: CC1=C(F)[C:1][NH:2]C1
bonds: broken C1-H3; formed N2-H3
barrier: 77.9 kcal/mol
reaction energy: 32.1 kcal/mol

reactant: C[C:1]1=[C:2]([F:3])C=N[CH2:4]1
product: C/[C:1](=[C:2]1/C=N[CH2:4]1)[F:3]
bonds: broken C1-C4, C2-F3; formed C1-F3, C2-C4
barrier: 125.8 kcal/mol
reaction energy: 27.4 kcal/mol


reactant: C1=[CH:3]C[CH:4]=C1.C=CC/[CH:1]=[CH:2]/C#N
product: C=CC[C@H:1]1[C@H:2](C#N)[C@@H:3]2C=C[C@H:4]1C2
bonds: formed C1-C4, C2-C3
barrier: 16.7 kcal/mol
reaction energy: -27.8 kcal/mol

reactant: C1=[CH:3]C[CH:4]=C1.N#C/C=C/C[CH:1]=[CH2:2]
product: N#C/C=C/C[C@@H:1]1[CH2:2][C@@H:3]2C=C[C@H:4]1C2
bonds: formed C1-C4, C2-C3
barrier: 18.2 kcal/mol
reaction energy: -28.9 kcal/mol

reactant: C1=C[CH:3]=[CH:4]C1.C=C[CH2:2]/C=[CH:1]/C#N
product: C=C/[CH:2]=C/[C@H:1](C#N)[C@H:3]1C=CC[CH2:4]1
bonds: broken C2-H5; formed C1-C3, H5-C4
barrier: 30.8 kcal/mol
reaction energy: -23.4 kcal/mol

reactant: C1=C[CH:4]=C[CH2:3]1.N#C/C=C/C[CH:1]=[CH2:2]
product: N#C/C=C/C[CH2:1][CH2:2][CH:4]1C=C[CH:3]=C1
bonds: broken C3-H5; formed C1-H5, C2-C4
barrier: 33.1 kcal/mol
reaction energy: -24.0 kcal/mol

reactant: C1=C[CH:3]=[CH:4]C1.C=CC/[CH:1]=C/C#[N:2]
product: C=CC[C@H:1]1C=C=[N:2][C@@H:4]2CC=C[C@H:3]12
bonds: formed C1-C3, N2-C4
barrier: 41.2 kcal/mol
reaction energy: 18.6 kcal/mol


reactant: N#C/[CH:1]=C/S.[NH2:2][OH:3]
product: N#C/[CH:1]=C/S.[NH3+:2][O-:3]
bonds: broken C1-H4, O3-H5; formed C1-H5, H4-N2
barrier: 36.5 kcal/mol
reaction energy: 24.5 kcal/mol

reactant: O[NH2:3].S/[CH:1]=C/C#[N:2]
product: O[NH:3][CH:1](S)C=C=[NH:2]
bonds: broken N3-H4; formed C1-N3, N2-H4
barrier: 44.3 kcal/mol
reaction energy: 6.6 kcal/mol

reactant: O[NH2:3].S/C=C/[C:1]#[N:2]
product: O[NH:3][C:1](/C=C/S)=[NH:2]
bonds: broken N3-H4; formed C1-N3, N2-H4
barrier: 51.9 kcal/mol
reaction energy: -13.2 kcal/mol

reactant: N[OH:3].S/C=C/[C:1]#[N:2]
product: N[O:3][C:1](/C=C/S)=[NH:2]
bonds: broken O3-H4; formed C1-O3, N2-H4
barrier: 52.2 kcal/mol
reaction energy: -12.0 kcal/mol

reactant: N[OH:3].S/[CH:1]=C/C#[N:2]
product: N[O:3][CH:1](S)C=C=[NH:2]
bonds: broken O3-H4; formed C1-O3, N2-H4
barrier: 57.1 kcal/mol
reaction energy: 9.8 kcal/mol


reactant: C[S:3](=O)([CH:2](F)c1cccc[cH:1]1)=[O:4]
product: C[S:3](=O)[O:4][CH:1]1C=CC=C/C1=[CH:2]/F
bonds: broken C2-S3; formed C1-O4
barrier: 59.3 kcal/mol
reaction energy: 40.0 kcal/mol

reactant: O=S(C(F)c1ccccc1)([CH3:1])=[O:2]
product: O=S(C(F)c1ccccc1)(=[CH2:1])[OH:2]
bonds: broken C1-H3; formed O2-H3
barrier: 63.9 kcal/mol
reaction energy: 46.1 kcal/mol

reactant: O=S(C(F)[c:2]1cccc[cH:1]1)([CH3:3])=[O:4]
product: O=S1(=[CH2:3])C(F)[CH:2]2C=CC=C[CH:1]2[O:4]1
bonds: broken C3-H5; formed C1-O4, C2-H5
barrier: 105.6 kcal/mol
reaction energy: 73.8 kcal/mol


reactant: CO[C:3]([O-])(O)[O:2][CH2:1][N+:4](=O)[O-]
product: CO[C:3](=O)O.O=[N:4][O-].[CH2:1]=[O:2]
bonds: broken C1-N4, O2-C3
barrier: 0.6 kcal/mol
reaction energy: -6.8 kcal/mol

reactant: CO[C:2]([O-])(O[CH2:1][N+:3](=O)[O-])[OH:4]
product: CO[C:2](=O)O[CH2:1][OH:4].O=[N:3][O-]
bonds: broken C1-N3, C2-O4; formed C1-O4
barrier: 37.0 kcal/mol
reaction energy: -16.2 kcal/mol


reactant: CC(N)CC(=[O:1])[NH:2]CF
product: CC(N)C/C([OH:1])=[N:2]\CF
bonds: broken N2-H3; formed O1-H3
barrier: 48.0 kcal/mol
reaction energy: 16.7 kcal/mol

reactant: CC([NH2:1])[CH2:2]C(NCF)=[O:3]
product: CC([NH2:1])/[CH:2]=C(/NCF)[OH:3]
bonds: broken N1-H4, C2-H5; formed N1-H5, O3-H4
barrier: 52.0 kcal/mol
reaction energy: 19.3 kcal/mol

reactant: C[CH:1]([NH2:2])[CH2:3]C(NCF)=[O:4]
product: C[CH:1]=[NH:2].FCNC(=[CH2:3])[OH:4]
bonds: broken C1-C3, N2-H5; formed O4-H5
barrier: 54.5 kcal/mol
reaction energy: 43.6 kcal/mol

reactant: CC(N)CC(=O)[NH:1][CH2:2][F:3]
product: CC(N)CC(=O)[N:1]=[CH2:2].[FH:3]
bonds: broken N1-H4, C2-F3; formed F3-H4
barrier: 56.5 kcal/mol
reaction energy: 26.7 kcal/mol

reactant: CC(N)[CH2:1][C:2](=O)[NH:3]CF
product: CC(N)[CH3:1].O=[C:2]=[N:3]CF
bonds: broken C1-C2, N3-H4; formed C1-H4
barrier: 90.0 kcal/mol
reaction energy: 23.2 kcal/mol


reactant: C[C:2]#C/C=[CH:1]/C#N.N[NH2:3]
product: C[CH:2]=C=C[CH:1](C#N)[NH:3]N
bonds: broken N3-H4; formed C1-N3, C2-H4
barrier: 47.4 kcal/mol
reaction energy: -13.3 kcal/mol